Calculated reactions (gas phase, no zero-point energy; from a machine-learned potential)

# O=CC1NP1O
* O=PN/C=C\O, barrier 8.2 ± 0.4 kcal/mol
* [O-]/C=C\[NH+]=P/O, barrier 32.4 ± 2.0 kcal/mol
* [O-]/C=C/[NH+]=P\O, barrier 35.0 ± 2.0 kcal/mol
* OP1NC=CO1, barrier 35.4 ± 0.4 kcal/mol
* O=CC1[NH2+]P1[O-], barrier 36.8 ± 0.5 kcal/mol
* O=PN/C=C/O, barrier 41.7 ± 0.5 kcal/mol